Calculated reactions (gas phase, electronic energies; closed-shell steps only; from a machine-learned potential)

CC(=O)N[C@@H]1C[C@@H]1C(F)F

| product | barrier (eV) | kind |
|---|---|---|
| CC(=O)/N=C/CCC(F)F | 2.70 ± 0.09 |  |
| CC(=O)NC1C/C1=C\F.F | 3.26 ± 0.03 | loss of hydrogen fluoride |
| C.O=C=N[C@@H]1C[C@@H]1C(F)F | 3.75 ± 0.03 | loss of methane |

O=C[C@@H]1C[C@@H]1c1ccc(F)cc1

| product | barrier (eV) | kind |
|---|---|---|
| O=C=CCCc1ccc(F)cc1 | 2.19 ± 0.09 |  |
| CC(C=C=O)c1ccc(F)cc1 | 2.58 ± 0.04 |  |
| O/C=C1\CC1c1ccc(F)cc1 | 3.20 ± 0.04 | [1,3] hydrogen shift |
| O=C[C@@]12C[C@@H]1[C@]21C=CC(F)=CC1 | 4.95 ± 0.04 |  |

NC(=O)[C@@H]1C[C@@H]1CCO

| product | barrier (eV) | kind |
|---|---|---|
| N=C(O)[C@@H]1C[C@@H]1CCO | 2.06 ± 0.03 | [1,3] hydrogen shift |
| C=C[C@H]1C[C@H]1C(N)=O.O | 2.97 ± 0.03 | loss of water |
| C[C@H](CCO)[C@@H]1OC1=N | 3.09 ± 0.03 |  |
| C=C(CCCO)C(N)=O | 3.15 ± 0.09 |  |
| N=C1OC1CCCCO | 3.22 ± 0.03 |  |
| N.O=C=C1CC1CCO | 3.57 ± 0.03 | loss of ammonia |
| C=O.C[C@H]1C[C@H]1C(N)=O | 4.03 ± 0.03 | loss of formaldehyde |

CN(C)[C@@H]1C[C@H]1c1ccc(C(F)(F)F)cc1

| product | barrier (eV) | kind |
|---|---|---|
| CN(C)/C=C/C=C1/C=CC(C(F)(F)F)=CC1 | 2.91 ± 0.05 |  |

CN(C)[C@@H]1C[C@H]1Br

| product | barrier (eV) | kind |
|---|---|---|
| C=CC(Br)N(C)C | 1.13 ± 0.02 |  |
| CN(C)C/C=C/Br | 2.77 ± 0.02 |  |
| CN(C)/C=C/CBr | 2.94 ± 0.02 |  |

CN(C)[C@@H]1C[C@H]1CCO

| product | barrier (eV) | kind |
|---|---|---|
| CN(C)C/C=C/CCO | 2.96 ± 0.03 |  |
| C/C(=C\CCO)N(C)C | 3.24 ± 0.09 |  |
| CC(/C=C/CO)N(C)C | 3.71 ± 0.09 |  |
| C=O.C[C@@H]1C[C@H]1N(C)C | 4.23 ± 0.03 | loss of formaldehyde |

CO[C@@H]1C[C@@H]1S

| product | barrier (eV) | kind |
|---|---|---|
| COC(C)C=S | 2.55 ± 0.09 |  |
| CO/C(C)=C\S | 2.92 ± 0.02 |  |
| C=C(S)COC | 2.98 ± 0.02 |  |
| [CH2-]/[O+]=C/CCS | 3.29 ± 0.02 |  |
| COC1C=C1.S | 3.81 ± 0.02 | loss of hydrogen sulfide |

O=C(O)[C@@H]1C[C@@H]1CCl

| product | barrier (eV) | kind |
|---|---|---|
| OC(O)=CC/C=C\Cl | 2.15 ± 0.02 |  |
| O=C(O)[C@H]1C[C@@H](Cl)C1 | 2.72 ± 0.02 |  |
| C[C@H](CCl)[C@@H]1OC1=O | 2.77 ± 0.02 |  |
| C=C1CC1C(=O)O.Cl | 3.11 ± 0.03 | loss of hydrogen chloride |
| O=C=CCC(O)CCl | 3.25 ± 0.09 |  |
| OC(O)=C1CC1CCl | 3.43 ± 0.02 | [1,3] hydrogen shift |
| O.O=C=C1CC1CCl | 3.73 ± 0.03 | loss of water |